Computed reactions, easiest found (gas phase, no zero-point energy; products apart; closed-shell steps only; from a machine-learned potential)

{"reactant": "Cc1ccc(CC(=O)CB(O)O)cc1", "reactions_kcal_mol": [{"product": "Cc1ccc(/C=C(/O)CB(O)O)cc1", "barrier": 68, "reaction_energy": 12, "error": 1, "type": "[1,3] hydrogen shift"}, {"product": "CC1=C[C@@H]2C(=CC1)CC(=O)[C@H]2B(O)O", "barrier": 86, "reaction_energy": 17, "error": 1}]}

{"reactant": "O=C(Cc1ccncc1)CC1CCC1", "reactions_kcal_mol": [{"product": "O=C(/C=C1\\C=CN=CC1)CC1CCC1", "barrier": 90, "reaction_energy": 27, "error": 1, "type": "[1,3] hydrogen shift"}]}

{"reactant": "CC(=O)NCC(=O)CCC(=O)O", "reactions_kcal_mol": [{"product": "CC(=O)N/C=C(\\O)CCC(=O)O", "barrier": 37, "reaction_energy": 7, "error": 1}, {"product": "CC(=O)NCC1=CCC(O)(O)O1", "barrier": 51, "reaction_energy": 22, "error": 1}, {"product": "CC(=O)N/C=C1/CCC(O)(O)O1", "barrier": 53, "reaction_energy": 18, "error": 1}, {"product": "CCC(=O)CNC(C)=O.O=C=O", "barrier": 77, "reaction_energy": -4, "error": 1, "type": "loss of carbon dioxide"}, {"product": "C.O=C=NCC(=O)CCC(=O)O", "barrier": 90, "reaction_energy": 18, "error": 1, "type": "loss of methane"}]}

{"reactant": "[N-]=[N+]=NCC(=O)CS", "reactions_kcal_mol": [{"product": "N#N.N=CC(=O)CS", "barrier": 39, "reaction_energy": -52, "error": 2, "type": "loss of nitrogen"}, {"product": "C=NC(=O)CS.N#N", "barrier": 43, "reaction_energy": -52, "error": 2, "type": "loss of nitrogen"}, {"product": "N#N.O=C1CN=[SH]C1", "barrier": 44, "reaction_energy": -17, "error": 2, "type": "loss of nitrogen"}, {"product": "O=C1CN=NN=[SH]C1", "barrier": 52, "reaction_energy": 49, "error": 1, "type": "ring closure (ring of 7)"}, {"product": "N=N/N=C/C(=O)CS", "barrier": 61, "reaction_energy": 12, "error": 1, "type": "[1,4] hydrogen shift"}]}